Isomers, calculated energies in kJ/mol (gas phase, electronic energies; best shapes found; ±3 kJ/mol)

CC1=C(C)SCC(C)O1 < C=C1SC(C)(C)OC1C < C/C=C(\C)SCC(C)=O < C/C=C(/C)SCC(C)=O < C=C1CS[C@@H](C)[C@@H](C)O1 < C=C(C)OC(C)C(C)=S < C=C(C)OC(C)C(=C)S
0, 9, 15, 19, 27, 77, 86